Lowest calculated barriers found (gas phase, electronic energies; products apart; closed-shell steps only; from a machine-learned potential, ±0.03 eV)

C=C1O[C@H](O)C[C@@H](CC)S1

| product | barrier (eV) | reaction energy (eV) | kind |
|---|---|---|---|
| CCC(CC=O)SC(C)=O | 1.50 | -0.48 |  |
| C=C(O)SC(CC)CC=O | 2.05 | 0.42 |  |
| CCC(/C=C/O)SC(C)=O | 2.44 | -0.14 |  |
| CC/C=C/C(O)OC(C)=S | 2.73 | 0.46 |  |
| C=C(S)OC(O)/C=C/CC | 3.22 | 0.97 |  |
| C#CSC(CC)CC(O)O | 3.54 | 1.21 |  |
| C=C(OC=O)SC(C)CC | 3.83 | 0.14 |  |
| C#CO[C@H](O)C[C@H](S)CC | 3.85 | 1.82 |  |


CCO/C=C/CN=O

| product | barrier (eV) | reaction energy (eV) | kind |
|---|---|---|---|
| CCO/C=C/C=[NH+]\[O-] | 1.78 | -0.52 | [1,2] hydrogen shift |
| C=C.O=CCCN=O | 2.23 | 0.45 | loss of ethylene |
| CCOC1CC=NO1 | 2.28 | -1.37 |  |
| CCO/C=C/C=N/O | 2.52 | -0.79 | [1,3] hydrogen shift |


O=C1CCCC(F)(F)N1

| product | barrier (eV) | reaction energy (eV) | kind |
|---|---|---|---|
| OC1=NC(F)(F)CCC1 | 1.92 | 0.42 | [1,3] hydrogen shift |
| N=C(F)CCCC(=O)F | 2.41 | 0.73 |  |
| F.O=C1CCC=C(F)N1 | 2.49 | 1.07 | loss of hydrogen fluoride |
| F.O=C1CCCC(F)=N1 | 2.56 | 1.10 | loss of hydrogen fluoride |
| OC1=CCCC(F)(F)N1 | 3.03 | 0.91 | [1,3] hydrogen shift |
| NC(F)(F)CCC=C=O | 3.59 | 1.51 |  |
| N=C(O)CCC=C(F)F | 4.15 | 1.75 |  |
| CCCC(F)(F)N=C=O | 4.61 | 0.68 |  |
| CCCC(=O)N=C(F)F | 5.16 | 1.38 |  |


C[C@@H](B(O)O)[C@H](C)CF

| product | barrier (eV) | reaction energy (eV) | kind |
|---|---|---|---|
| C=C(C)C(C)B(O)O.F | 2.66 | 0.32 | loss of hydrogen fluoride |
| C[C@@H]1C[C@]1(C)B(O)O.F | 3.41 | 0.52 | loss of hydrogen fluoride |